Calculated reactions, lowest barriers found (electronic energies, gas phase; relative to separate molecules; products apart, ions in contact; closed-shell steps only; from a machine-learned potential)

C=C(O)BOC.CCCC1CS1
1. CCC[C@@H]1CC[C@@](O)(BOC)S1; ΔE -147 ± 4 kJ/mol, activation energy 186 ± 4 kJ/mol

* * *

COP(=O)(OC)OCCC(=O)O.P
1. COP(O)(P)(OC)OCCC(=O)O; ΔE +141 ± 4 kJ/mol, activation energy 213 ± 4 kJ/mol  (addition)
2. COP(=O)(OC)OCCC(O)(O)P; ΔE +21 ± 4 kJ/mol, activation energy 245 ± 4 kJ/mol  (addition)
3. COP(=O)(OC)OCCC(O)OP; ΔE +3 ± 4 kJ/mol, activation energy 306 ± 4 kJ/mol  (addition)
4. COP(=O)(OC)OCCC=O.OP; ΔE +54 ± 4 kJ/mol, activation energy 315 ± 4 kJ/mol

* * *

ClC1CSC1
1. ClCC1CS1; ΔE -3 ± 2 kJ/mol, activation energy 186 ± 1 kJ/mol
2. C1C2C[S+]12.[Cl-]; ΔE +205 ± 2 kJ/mol, activation energy 217 ± 2 kJ/mol  (loss of chloride)
3. C=CCl.C=S; ΔE +135 ± 2 kJ/mol, activation energy 266 ± 9 kJ/mol  (retro-[2+2] cycloaddition)
4. C1=CSC1.Cl; ΔE +90 ± 1 kJ/mol, activation energy 272 ± 1 kJ/mol  (loss of hydrogen chloride)

* * *

C#CC1=CNC/C1=C(/O)Cl
1. C#CC1=CNCC1=C=O.Cl; ΔE +75 ± 3 kJ/mol, activation energy 213 ± 3 kJ/mol  (loss of hydrogen chloride)
2. C#CC1=C(C(O)Cl)CN=C1; ΔE -16 ± 3 kJ/mol, activation energy 346 ± 3 kJ/mol  ([1,5] hydrogen shift)

* * *

CS[C@@H](ON)[C@@](C)(Cl)CCO
1. C=C(CCO)C(ON)SC.Cl; ΔE +85 ± 3 kJ/mol, activation energy 185 ± 3 kJ/mol  (loss of hydrogen chloride)
2. CS/C(ON)=C(\C)CCO.Cl; ΔE +65 ± 3 kJ/mol, activation energy 201 ± 3 kJ/mol  (loss of hydrogen chloride)
3. CS[C-](O[NH3+])C(C)(Cl)CCO; ΔE +239 ± 3 kJ/mol, activation energy 256 ± 3 kJ/mol  ([1,3] hydrogen shift)
4. CSC(=O)C(C)(Cl)CCO.N; ΔE -185 ± 3 kJ/mol, activation energy 269 ± 3 kJ/mol  (loss of ammonia)
5. C=O.CSC(ON)C(C)(C)Cl; ΔE +73 ± 3 kJ/mol, activation energy 397 ± 3 kJ/mol  (loss of formaldehyde)

* * *

CCC/C(S)=C(\S)CC
1. C=C(S)C(=S)CC.CC; ΔE +84 ± 3 kJ/mol, activation energy 273 ± 3 kJ/mol  (loss of ethane)
2. C.C=C(S)C(=S)CCC; ΔE +77 ± 3 kJ/mol, activation energy 275 ± 3 kJ/mol  (loss of methane)
3. CC.CCCC(S)=C=S; ΔE +111 ± 3 kJ/mol, activation energy 310 ± 3 kJ/mol  (loss of ethane)
4. CCC.CCC(S)=C=S; ΔE +123 ± 3 kJ/mol, activation energy 317 ± 3 kJ/mol
5. CC.CCCC1=C(S)S1; ΔE +210 ± 3 kJ/mol, activation energy 349 ± 3 kJ/mol  (loss of ethane)